Calculated reactions, lowest barriers found (gas phase, electronic energies; reactants and products apart; closed-shell steps only; from a machine-learned potential)

{"reactant": "ClNC1CO1.O=C1CCC1=S", "reactions_kcal_mol": [{"product": "O=C1CCC1([S-])[NH+](Cl)C1CO1", "barrier": 8, "reaction_energy": 5, "error": 1, "type": "addition"}, {"product": "O[C@]1(N(Cl)[C@@H]2CO2)CCC1=S", "barrier": 29, "reaction_energy": -14, "error": 1, "type": "addition"}, {"product": "OC1=C(S[C@H]2O[C@@H]2NCl)CC1", "barrier": 49, "reaction_energy": -16, "error": 1, "type": "addition"}, {"product": "OC1=C(SC2(NCl)CO2)CC1", "barrier": 50, "reaction_energy": -14, "error": 1, "type": "addition"}, {"product": "CCC(=O)C(=S)N(Cl)C1CO1", "barrier": 63, "reaction_energy": -31, "error": 1}]}

---

{"reactant": "CC(C)(Cl)N=N.C[SiH2]C(O)=S", "reactions_kcal_mol": [{"product": "C[SiH2]C(=O)SN(N)C(C)(C)Cl", "barrier": 20, "reaction_energy": -12, "error": 1, "type": "addition"}, {"product": "C[Si@H]1[C@@H](O)SNN1C(C)(C)Cl", "barrier": 33, "reaction_energy": -31, "error": 1}, {"product": "C/[SiH]=C(\\O)SNNC(C)(C)Cl", "barrier": 34, "reaction_energy": 18, "error": 1, "type": "addition"}, {"product": "C[SiH2]C(O)(S)/N=N/C(C)(C)Cl", "barrier": 56, "reaction_energy": -10, "error": 1, "type": "addition"}]}

---

{"reactant": "C[C@H]1CC[C@@](C)(Cl)C1=O", "reactions_kcal_mol": [{"product": "C=C1CCC(C)C1=O.Cl", "barrier": 52, "reaction_energy": 19, "error": 1, "type": "loss of hydrogen chloride"}, {"product": "CC1=CCC(C)C1=O.Cl", "barrier": 55, "reaction_energy": 12, "error": 1, "type": "loss of hydrogen chloride"}, {"product": "C=CCCC(C)(Cl)C=O", "barrier": 82, "reaction_energy": 26, "error": 1}, {"product": "CC1=CC[C@H](C)[C@]1(O)Cl", "barrier": 101, "reaction_energy": 9, "error": 2}]}

---

{"reactant": "C/C(Cl)=C1\\CCCS1", "reactions_kcal_mol": [{"product": "C=C=C1CCCS1.Cl", "barrier": 70, "reaction_energy": 34, "error": 1, "type": "loss of hydrogen chloride"}, {"product": "C=CCC(=S)C(C)Cl", "barrier": 82, "reaction_energy": 21, "error": 2}]}

---

{"reactant": "CC1O[SiH2]1", "reactions_kcal_mol": [{"product": "C=C[SiH2]O", "barrier": 46, "reaction_energy": -30, "error": 1}, {"product": "C/C=[O+]/[SiH2-]", "barrier": 46, "reaction_energy": 34, "error": 2, "type": "ring opening"}, {"product": "C=C.O=[SiH2]", "barrier": 54, "reaction_energy": 16, "error": 1, "type": "loss of ethylene"}, {"product": "CC1[OH+][SiH-]1", "barrier": 57, "reaction_energy": 31, "error": 1, "type": "[1,2] hydrogen shift"}, {"product": "CC1=[SiH]O1.[H][H]", "barrier": 85, "reaction_energy": 51, "error": 1, "type": "loss of hydrogen"}]}

---

{"reactant": "CN(/C=C/N)OCCN", "reactions_kcal_mol": [{"product": "C/N=C\\CN.NCC=O", "barrier": 27, "reaction_energy": -23, "error": 1}]}

---

{"reactant": "COC(C)(ON)C(F)=S", "reactions_kcal_mol": [{"product": "CO[C@]1(C)ON[C@@]1(F)S", "barrier": 35, "reaction_energy": 4, "error": 1}, {"product": "C/C(ON)=C(\\F)S.C=O", "barrier": 48, "reaction_energy": 23, "error": 1, "type": "loss of formaldehyde"}, {"product": "C=C(OC)C(F)=S.NO", "barrier": 65, "reaction_energy": 17, "error": 1}]}

---

{"reactant": "C#CC1(C)C=CO1", "reactions_kcal_mol": [{"product": "C#C/C(C)=C/C=O", "barrier": 24, "reaction_energy": -28, "error": 1, "type": "ring opening"}, {"product": "C#C/C(C)=C\\C=O", "barrier": 26, "reaction_energy": -30, "error": 1, "type": "ring opening"}, {"product": "C#C.C#CC(C)=O", "barrier": 76, "reaction_energy": 14, "error": 1, "type": "retro-[2+2] cycloaddition"}]}

---

{"reactant": "N=C(OCF)OCBr", "reactions_kcal_mol": [{"product": "O=C(NCF)OCBr", "barrier": 65, "reaction_energy": -23, "error": 1, "type": "[1,3] shift of a group"}, {"product": "N#COCF.OCBr", "barrier": 73, "reaction_energy": 26, "error": 1}, {"product": "N#COCBr.OCF", "barrier": 74, "reaction_energy": 29, "error": 1}, {"product": "Br.N=C1OCC(F)O1", "barrier": 78, "reaction_energy": -3, "error": 1, "type": "loss of hydrogen bromide"}]}

---

{"reactant": "C=C1CCC1NC", "reactions_kcal_mol": [{"product": "C=CC(=C)CNC", "barrier": 68, "reaction_energy": -5, "error": 1}, {"product": "C=CCC/C=N/C", "barrier": 69, "reaction_energy": -10, "error": 1}, {"product": "C=C(/C=N/C)CC", "barrier": 88, "reaction_energy": -17, "error": 1}]}

---

{"reactant": "CCC(CC)PC", "reactions_kcal_mol": [{"product": "CC.CC/C=P\\C", "barrier": 91, "reaction_energy": 21, "error": 1, "type": "loss of ethane"}, {"product": "CCC(CC)=PC.[H][H]", "barrier": 96, "reaction_energy": 32, "error": 1, "type": "loss of hydrogen"}]}

---

{"reactant": "CCP(C)S.NC1CSN1", "reactions_kcal_mol": [{"product": "CCP(C)SNC(N)CS", "barrier": 18, "reaction_energy": -26, "error": 1}]}